[R]C(C)=C=O with ammonium (hydrogen transfer between molecules): calculated barriers against R (electronic energies, gas phase; relative to the pair in contact; lowest routes found; ±2 kJ/mol)

R = propynyl: CC#CC(C)=C=O.[NH4+] → CC#CC(C)C#[O+].N

barrier, kJ/mol
CC(=C=O)CO.[NH4+] → CC(C#[O+])CO.N: 17
CC=C=O.[NH4+] → CCC#[O+].N: 18
CC(F)=C=O.[NH4+] → CC(F)C#[O+].N: 31
CCC(C)=C=O.[NH4+] → CCC(C)C#[O+].N: 36
CC#CC(C)=C=O.[NH4+] → CC#CC(C)C#[O+].N: 47
COC(C)=C=O.[NH4+] → COC(C)C#[O+].N: 64
CC(=C=O)C1CO1.[NH4+] → C[C@@H](C#[O+])[C@@H]1CO1.N: 66
CC(=C=O)CC#N.[NH4+] → CC(C#[O+])CC#N.N: 96